Calculated barriers for different R in [R]C=CC(Cl)OC=C ([3,3] sigmatropic shift) (electronic energies, gas phase; lowest routes found; ±3 kJ/mol)

R = ethynyl: C#C/C=C/C(Cl)OC=C → C#CC(/C=C/Cl)CC=O

| R | barrier relative to R = H (kJ/mol) | reaction energy (kJ/mol) |
|---|---|---|
| dihydroxyboryl | -17 | -81 |
| H | 0 | -70 |
| propynyl | 2 | -49 |
| ethynyl | 6 | -50 |
| trifluoromethyl | 27 | -63 |
(R = H: 138 kJ/mol)